Partners for C=COc1ccccc1: lowest calculated barriers found (gas phase, electronic energies; relative to separate molecules; closed-shell steps only; from a machine-learned potential)

| partner | products | barrier (kJ/mol) | reaction energy (kJ/mol) |
|---|---|---|---|
| ozone | c1ccc(OC2COOO2)cc1 | 9 ± 4 | -247 ± 5 |
| phosphaethene | C=COC1=C[C@@H]2C=C[C@H]1CP2 | 83 ± 3 | -32 ± 3 |
| cyclopentadiene | C1=C[C@@H]2C[C@H]1C[C@H]2Oc1ccccc1 | 87 ± 2 | -123 ± 2 |
| phenol | C[C@@H](Oc1ccccc1)[C@@H]1C=CC=CC1=O | 126 ± 3 | -27 ± 3 |
| pyrrole | C1=C[C@@H]2N[C@H]1C[C@H]2Oc1ccccc1 | 135 ± 4 | -20 ± 4 |
| pyridine | C1=C[C@@H]2N=C[C@H]1C[C@@H]2Oc1ccccc1 | 146 ± 4 | -24 ± 4 |
| imidazole | C[C@@H](Oc1ccccc1)[C@@H]1C=NC=N1 | 168 ± 4 | -43 ± 4 |
| ethanol | CCOC(C)Oc1ccccc1 | 187 ± 2 | -103 ± 2 |
| hydrazine | CC(NN)Oc1ccccc1 | 205 ± 3 | -117 ± 3 |
| ammonia | NCCOc1ccccc1 | 243 ± 3 | -61 ± 3 |